Easiest reactions found, calculated (gas phase, electronic energies; reactants and products apart; closed-shell steps only; machine-learned potential)

{
 "reactant": "C/C=C1/NC(=O)SCO1",
 "reactions_kcal_mol": [
  {
   "product": "C/C=C1/N=C(O)SCO1",
   "reaction_energy": 9,
   "barrier": 43,
   "error": 1,
   "type": "[1,3] hydrogen shift"
  },
  {
   "product": "CC1CSC(=O)NC1=O",
   "reaction_energy": -34,
   "barrier": 55,
   "error": 2,
   "type": "[1,3] shift of a group"
  },
  {
   "product": "CCC1=NC(=O)SCO1",
   "reaction_energy": -3,
   "barrier": 59,
   "error": 1,
   "type": "[1,3] hydrogen shift"
  },
  {
   "product": "C/C=C(/N=C=O)OCS",
   "reaction_energy": 15,
   "barrier": 66,
   "error": 1
  },
  {
   "product": "C=C[C@]12N[C@@]1(O)SCO2",
   "reaction_energy": 40,
   "barrier": 83,
   "error": 1
  }
 ]
}

---

{
 "reactant": "C/C(Cl)=C/C1BCSN(C)C1",
 "reactions_kcal_mol": [
  {
   "product": "C/C(Cl)=C/[B-]12CCN(C)[S+]1C2",
   "reaction_energy": -15,
   "barrier": 49,
   "error": 1
  },
  {
   "product": "C=C=CC1BCSN(C)C1.Cl",
   "reaction_energy": 35,
   "barrier": 69,
   "error": 1,
   "type": "loss of hydrogen chloride"
  }
 ]
}

---

{
 "reactant": "NOCOC=O",
 "reactions_kcal_mol": [
  {
   "product": "OC1NOCO1",
   "reaction_energy": 5,
   "barrier": 43,
   "error": 1
  },
  {
   "product": "NCOOC=O",
   "reaction_energy": 21,
   "barrier": 69,
   "error": 1
  },
  {
   "product": "CON.O=C=O",
   "reaction_energy": -14,
   "barrier": 71,
   "error": 1,
   "type": "loss of carbon dioxide"
  },
  {
   "product": "C=O.NOC=O",
   "reaction_energy": 16,
   "barrier": 81,
   "error": 1,
   "type": "loss of formaldehyde"
  }
 ]
}

---

{
 "reactant": "CC(F)C(N)=O.SN1CCCN1",
 "reactions_kcal_mol": [
  {
   "product": "C[C@H](F)[C@](N)(O)N1CCCN1S",
   "reaction_energy": 3,
   "barrier": 40,
   "error": 1,
   "type": "addition"
  },
  {
   "product": "C[C@H](F)[C@@](N)(O)[C@H]1CCN(S)N1",
   "reaction_energy": 0,
   "barrier": 80,
   "error": 1,
   "type": "addition"
  }
 ]
}